Addition: 25 computed examples (gas phase, electronic energies; relative to separate molecules; closed-shell steps only; from a machine-learned potential)

reaction energy in kcal/mol
C=C(C)C(N)=S.Cc1ososc1C>>C/C(CCc1ososc1C)=C(\N)S  -6.3 ± 1.0
CC(=O)C(C)S.CC1=C(N)ON1ON>>C[C@@H](S)[C@@](C)(O)[C@]1(C)C(=N)ON1ON  -22.4 ± 1.0
C=C/N=N/C.O=C1CN=CN1>>C/N=N/CCOC1=NC=NC1  -2.1 ± 0.8
CN1NC1=C=O.OC1CC1(Cl)Cl>>CN1N[C@@H]1C(=O)[C@]1(O)CC1(Cl)Cl  -53.3 ± 0.8
COCC=O.FCCC#CCl>>CO/C=C/O/C(=C/Cl)CCF  -29.2 ± 0.8
C=CC1CC1=N.CC#CN=S>>C=CC1=C(NSNC#CC)C1  -21.1 ± 2.1
C#CC1(C)CN1.C=C/C=C/CO>>C#CC1(C)CN1CC/C=C/CO  -15.0 ± 0.8
CCOSC#N.O=C1C[SiH2]1>>CCOSC(=N)OC1=C[SiH2]1  -14.4 ± 0.7
C/C(N)=C(/C)Cl.CC(O)C(=O)F>>CC(=N)[C@@](C)(Cl)[C@@](O)(F)[C@@H](C)O  -10.3 ± 0.8
C[SiH2]/C=N/P.O=C(CP)CCl>>C/[SiH]=C\N(P)C(O)(CP)CCl  8.5 ± 0.8
C[SiH2]/C=N/P.O=C(CP)CCl>>C[SiH2][C@@H](N=P)O[C@H](CP)CCl  -3.1 ± 0.8
CC(C)NC=O.NC[Si]1(N)CN1>>CC(C)N[C@@H](O)N1C[Si@]1(N)CN  1.7 ± 0.8
OC=C1CCC1.[O-]/C(Br)=C1/C2O[S+]12>>OC(Br)(OC=C1CCC1)[C-]1C2O[S+]12  -0.3 ± 0.9
C#C/C(Br)=C/O.O/C=C\Cl>>C#C[C@@](Br)(C=O)[C@@H](Cl)CO  -18.4 ± 0.7
C#COCN.CCC(C)N=O>>C=C(OCN)O/N=C(\C)CC  -59.5 ± 0.8
C#COC(=C)C.NC1C/C1=C/Cl>>C#CO[C@@H](C)CN[C@@H]1C/C1=C/Cl  -15.3 ± 0.8
C=CCC=C=O.NC#CC(=O)S>>CC(CC=C=O)C(=C=N)C(=O)S  -43.3 ± 0.8
BrC1C=CS1.N/C(F)=C/C=S>>N/C(F)=C/[C@@H](S)[C@@H]1C=C(Br)S1  -18.4 ± 0.8
C=C1CC=CP1.CC1C=C(Cl)N1>>C[C@@H]1N=C(Cl)[C@@H]1C[C@H]1CC=CP1  -35.3 ± 0.8
C/C(N)=C(/C)Cl.CC(O)C(=O)F>>CC(=N)[C@@](C)(Cl)O[C@H](F)[C@@H](C)O  -2.3 ± 0.8
C=C(O)CCP.O=CCC(=O)F>>O=C(F)CCOCC(=O)CCP  -14.6 ± 0.8
C[C@@H]1C(=S)[C@H]1Cl.NC1=NCS1>>C[C@H]1[C@H](Cl)[C@H]1SN1CSC1=N  -26.4 ± 0.8
C=CC(P)OC.C[C@@H](P)[C@H](O)S>>CO[C@@H](P)CC[C@](C)(P)[C@H](O)S  -22.2 ± 0.8
C=NP(C)CO.CNC(C)C#N>>CNC(C)=C=NCNP(C)CO  7.4 ± 0.8
BC[SiH2]C=O.CN(S)CCCl>>BC[SiH2]COSN(C)CCCl  -11.8 ± 0.8